Lowest calculated barriers found (gas phase, no zero-point energy; relative to separate molecules; from a machine-learned potential)

{"reactant": "CP1#CC=CC1(C)N=N", "reactions_kj_mol": [{"product": "CP=C=C/C=C(\\C)N=N", "barrier": 35, "reaction_energy": -142, "error": 9, "type": "ring opening"}, {"product": "CP1C2(C=C2)C1(C)N=N", "barrier": 188, "reaction_energy": 10, "error": 9}]}

* * *

{"reactant": "C1CN1N1CS1.O=C1CN2ON=C12", "reactions_kj_mol": [{"product": "O=C1CN([O-])C#[N+]N(N2CC2)CS1", "barrier": 154, "reaction_energy": -240, "error": 4}]}